Reactions found by calculation (electronic energies, gas phase; relative to separate molecules; machine-learned potential)

reactant: CC[C:1](/C(=N/PC)[OH:3])=[O:2]
product: CC[C:1]1([OH:2])/C(=N/PC)[O:3]1
bonds: broken O3–H4; formed C1–O3, O2–H4
barrier: 170 ± 3 kJ/mol
reaction energy: 134 ± 3 kJ/mol

reactant: CP/N=C(\O)C([CH2:1]C)=[O:2]
product: CP/N=C(O)/C(=[CH:1]\C)[OH:2]
bonds: broken C1–H3; formed O2–H3
barrier: 339 ± 3 kJ/mol
reaction energy: 49 ± 3 kJ/mol

reactant: C=C[C@@:1]12[CH2:2][C@@H:3]1[O:4]2
product: C=C[C:1](=[CH2:2])[CH:3]=[O:4]
bonds: broken C1–O4, C2–C3
barrier: 67 ± 1 kJ/mol
reaction energy: -232 ± 1 kJ/mol

reactant: C=C[C@@:1]12[CH2:2][C@@H:3]1[O:4]2
product: C=C[C:1]([CH:3]=[CH2:2])=[O:4]
bonds: broken C1–C2, C3–O4
barrier: 85 ± 1 kJ/mol
reaction energy: -234 ± 1 kJ/mol

reactant: CC(N)(O)[OH:1].OC(=S)[CH:3]=[NH:2]
product: C[C@](N)(O)[O:1][C@H:3](C(O)=S)[NH2:2]
bonds: broken O1–H4; formed O1–C3, H4–N2
barrier: 174 ± 3 kJ/mol
reaction energy: -47 ± 3 kJ/mol

reactant: CC(O)(O)[NH2:1].OC(C=[NH:2])=[S:3]
product: CC(O)(O)[NH:1][S:3]/C(O)=C/[NH2:2]
bonds: broken N1–H4; formed N1–S3, H4–N2
barrier: 269 ± 3 kJ/mol
reaction energy: -6 ± 3 kJ/mol

reactant: CC(N)(O)[OH:1].N=C[C:2](O)=[S:3]
product: C[C@](N)(O)[O:1][S:3][C@@H:2](O)C=N
bonds: broken O1–H4; formed O1–S3, H4–C2
barrier: 282 ± 3 kJ/mol
reaction energy: 38 ± 3 kJ/mol